Calculated relative energies of isomers, kcal/mol (gas phase, no zero-point energy; best shapes found; ±0.6 kcal/mol)

| isomer | energy |
|---|---|
| CC(=O)C(C)C(N)=O | 0.0 |
| C/C(O)=C(\C)C(N)=O | 0.0 |
| CC(=O)/C(C)=C(\N)O | 11.7 |
| CC(=O)C(C)C(=N)O | 13.4 |
| C[C@@H]1C(=N)O[C@]1(C)O | 25.3 |